Easiest reactions found, calculated (electronic energies, gas phase; reactants and products apart; from a machine-learned potential)

CC/C=C/C(C)=O.[N-]=[N+]=N
* CC[C@H]1NN=N[C@@H]1C(C)=O, barrier 0.87 ± 0.03 eV, ΔE = -1.01 ± 0.03 eV
* CC[C@H]1N=NN[C@@H]1C(C)=O, barrier 0.96 ± 0.03 eV, ΔE = -1.01 ± 0.03 eV
* CCCC(N=[N+]=[N-])C(C)=O, barrier 1.19 ± 0.03 eV, ΔE = -0.64 ± 0.03 eV
* CC/C=C/C1(C)NN=NO1, barrier 1.30 ± 0.03 eV, ΔE = 0.44 ± 0.03 eV
* CC[C@H]1N[C@@H]1C(C)=O.N#N, barrier 1.57 ± 0.03 eV, ΔE = -2.46 ± 0.03 eV
* CC/C=C/C1(C)N=NNO1, barrier 1.82 ± 0.03 eV, ΔE = 0.96 ± 0.03 eV


C=CC(C)=O.[N-]=[N+]=N
* CC(=O)C1CN=NN1, barrier 0.83 ± 0.02 eV, ΔE = -1.01 ± 0.03 eV
* C/C(O)=C/CN=[N+]=[N-], barrier 1.03 ± 0.03 eV, ΔE = -0.38 ± 0.03 eV
* CC(=O)CCN=[N+]=[N-], barrier 1.11 ± 0.02 eV, ΔE = -0.77 ± 0.02 eV
* C=CC1(C)NN=NO1, barrier 1.27 ± 0.02 eV, ΔE = 0.42 ± 0.02 eV
* CC(=O)C1CN1.N#N, barrier 1.61 ± 0.02 eV, ΔE = -2.42 ± 0.02 eV
* C=CC(C)ON=[N+]=[N-], barrier 2.74 ± 0.03 eV, ΔE = 1.67 ± 0.02 eV


Br.C=CC(=O)CF
* O/C(=C\CBr)CF, barrier 0.32 ± 0.02 eV, ΔE = -0.55 ± 0.02 eV
* C=CC(O)(Br)CF, barrier 0.89 ± 0.02 eV, ΔE = -0.45 ± 0.02 eV
* O[C@]1(CF)C[C@@H]1Br, barrier 1.40 ± 0.02 eV, ΔE = 0.02 ± 0.02 eV
* CC(Br)C(=O)CF, barrier 1.60 ± 0.02 eV, ΔE = -0.90 ± 0.02 eV
* O=C(CF)CCBr, barrier 1.62 ± 0.02 eV, ΔE = -0.90 ± 0.02 eV
* C/C=C(/CF)OBr, barrier 1.64 ± 0.09 eV, ΔE = 1.06 ± 0.02 eV


Br.CC(=O)/C=C/c1ccc(F)cc1
* CC(=O)CC(Br)c1ccc(F)cc1, barrier 1.25 ± 0.04 eV, ΔE = -0.68 ± 0.04 eV
* CC(=O)C(Br)Cc1ccc(F)cc1, barrier 1.79 ± 0.04 eV, ΔE = -0.64 ± 0.04 eV
* CC(=O)/C=C/C1(Br)C=CC(F)=CC1, barrier 1.91 ± 0.04 eV, ΔE = 0.73 ± 0.04 eV


Br.C=CC(=O)CCCO
* OCCC/C(O)=C/CBr, barrier 0.25 ± 0.03 eV, ΔE = -0.58 ± 0.03 eV
* CC(Br)C(=O)CCCO, barrier 1.56 ± 0.03 eV, ΔE = -0.92 ± 0.03 eV
* O=C(CCBr)CCCO, barrier 1.62 ± 0.03 eV, ΔE = -0.91 ± 0.03 eV
* C=C.O=C(Br)CCCO, barrier 1.90 ± 0.03 eV, ΔE = 0.02 ± 0.03 eV
* C=CC(=O)Br.CCCO, barrier 2.21 ± 0.03 eV, ΔE = 0.00 ± 0.03 eV


Br.C=CC(=O)CC(=C)C
* C=C(C)C/C(O)=C/CBr, barrier 0.29 ± 0.03 eV, ΔE = -0.55 ± 0.03 eV
* C=CC(O)(Br)CC(=C)C, barrier 0.79 ± 0.03 eV, ΔE = -0.30 ± 0.03 eV
* C=CC(=O)CC(C)(C)Br, barrier 1.12 ± 0.03 eV, ΔE = -0.97 ± 0.03 eV
* C=C.C=C(C)CC(=O)Br, barrier 1.96 ± 0.03 eV, ΔE = 0.05 ± 0.03 eV
* C=C(C)C.C=CC(=O)Br, barrier 2.22 ± 0.03 eV, ΔE = -0.07 ± 0.03 eV